Computed reactant, transition state and product (gas phase, no zero-point energy; ±0.5 kcal/mol)

CC/C=N/CCO → CCC1NCCO1

18
reactant, positions in Å
C 2.038 -0.583 1.380
C 0.696 -0.275 2.020
C -0.435 -0.159 1.047
N -0.275 -0.268 -0.205
C -1.442 -0.115 -1.056
C -1.137 0.950 -2.095
O 0.013 0.617 -2.844
H 2.816 -0.644 2.138
H 2.310 0.187 0.663
H 1.999 -1.529 0.844
H 0.429 -1.043 2.751
H 0.741 0.659 2.587
H -1.430 0.026 1.473
H -1.611 -1.063 -1.570
H -2.343 0.148 -0.488
H -1.964 1.038 -2.798
H -1.011 1.917 -1.595
H 0.661 0.303 -2.205

18
transition state, 52.5 kcal/mol above the reactant
C 2.080 -0.751 0.656
C 1.019 -0.225 1.606
C -0.349 -0.186 1.039
N -0.630 -0.572 -0.144
C -1.760 -0.074 -0.901
C -1.103 1.234 -1.632
O 0.183 1.367 -1.282
H 3.057 -0.708 1.130
H 2.104 -0.139 -0.246
H 1.892 -1.791 0.386
H 0.987 -0.784 2.544
H 1.238 0.811 1.880
H -1.168 0.207 1.632
H -2.078 -0.841 -1.603
H -2.566 0.169 -0.214
H -1.281 1.049 -2.708
H -1.754 2.084 -1.345
H 0.183 -0.685 -0.753

18
product, -4.9 kcal/mol relative to the reactant
C 2.164 -0.506 0.254
C 1.174 0.044 1.271
C -0.220 0.251 0.722
N -0.812 -0.916 0.116
C -1.863 -0.333 -0.718
C -1.284 1.022 -1.172
O -0.192 1.268 -0.290
H 3.172 -0.506 0.666
H 2.167 0.102 -0.649
H 1.933 -1.535 -0.020
H 1.098 -0.622 2.131
H 1.519 1.010 1.641
H -0.891 0.584 1.522
H -2.122 -0.991 -1.543
H -2.750 -0.183 -0.103
H -0.900 0.990 -2.191
H -2.017 1.826 -1.096
H -0.121 -1.343 -0.491

Changing bonds at start, saddle and product (Å; atoms numbered as listed): O7–H18 0.96, 2.12, 2.62; C3–O7 3.99, 2.84, 1.44; N4–H18 2.28, 1.02, 1.01